Lowest calculated barriers found (gas phase, electronic energies; relative to separate molecules; from a machine-learned potential, ±0.8 kcal/mol)

{
  "reactant": "C=C1CPC1C.N=NC1CC1=O",
  "reactions_kcal_mol": [
    {
      "product": "C[C@H]1PC[C@]12CC(=O)C[CH-][N+]2=N",
      "barrier": 22.9,
      "reaction_energy": -48.9
    },
    {
      "product": "C[C@H]1PC[C@@H]1CN/N=C1\\CC1=O",
      "barrier": 44.0,
      "reaction_energy": -16.2,
      "type": "addition"
    }
  ]
}